Addition, calculated reaction energy (gas phase, no zero-point energy; relative to separate molecules; closed-shell steps only; from a machine-learned potential)

reaction energy in kcal/mol
- NC(=O)C1CO1.c1c[nH]cn1 → NC(=O)[C@H]1O[C@@H]1[C@@H]1N=CCN1: 0.8 ± 0.8
- C=C(C)C1CO1.CS → CSC[C@H](C)[C@H]1CO1: -21.9 ± 0.6
- C=CC(=C)C.CC(=O)NC1CO1 → C=C[C@H](C)COC(=C)N[C@H]1CO1: 15.4 ± 0.8
- C=CC(=C)C.OCCC1CO1 → C=C(C)[C@H](C)[C@H](CO)[C@@H]1CO1: -18.7 ± 0.5
- C=CC1(F)CN1.O=N/C(Cl)=C\O → C=C([C@H](O)/C(Cl)=N\O)[C@@]1(F)CN1: -29.9 ± 0.8
- BrC=C=C1CN1.C/N=C(\C)NS → C=N[C@](C)(NS)[C@H](Br)/C=C1\CN1: -29.5 ± 0.8
- C=CC(=C)C.CC(=O)OC1CO1 → CC(=O)OC1(CC=C(C)C)CO1: -25.4 ± 0.5
- S.c1cc(C2CO2)ccn1 → S[C@]1([C@@H]2CO2)C=CN=CC1: 13.5 ± 0.7
- Cl.FC(F)(F)c1ccc(C2CO2)cc1 → FC(F)(F)C1=CC=C([C@H]2CO2)[C@@H](Cl)C1: 12.1 ± 1.0
- C=C/C=C\OC.COCC1CO1 → COC/C=C\CC1(COC)CO1: -21.6 ± 0.5